Calculated reactions, lowest barriers found (electronic energies, gas phase; reactants and products apart; machine-learned potential, ±0.8 kcal/mol)

# C=C/C(C)=C/N.O=C1N2CC12S

| product | barrier (kcal/mol) | reaction energy (kcal/mol) |
|---|---|---|
| CC1=CC[C@@]2(O[C@@H]1N)N1C[C@]12S | 18.2 | -25.4 |
| C=C/C(C)=C/N[C@@]1(O)N2C[C@]21S | 32.7 | -6.7 |
| CC1=CCO[C@@]2([C@H]1N)N1C[C@@]12S | 35.4 | -7.5 |


# CC1=C(F)SC(C)ON1

| product | barrier (kcal/mol) | reaction energy (kcal/mol) |
|---|---|---|
| CC(=N)C(F)=S.CC=O | 9.4 | -22.2 |